Calculated reaction energies (gas phase, no zero-point energy; reactants and products apart; ±0.7 kcal/mol)

Start: O=C=NN1C=CC1

| product | reaction energy (kcal/mol) | kind |
|---|---|---|
| C=C/C=N/N=C=O | -27.6 | ring opening |
| C1=CN=C1.N=C=O | 16.5 | loss of isocyanic acid |

* * *

Start: C[C@H](OC[C@H](N)Cl)N(C)O

| product | reaction energy (kcal/mol) | kind |
|---|---|---|
| CC(OCC=N)N(C)O.Cl | 23.9 | loss of hydrogen chloride |
| CC=O.CN(O)CC(N)Cl | 17.1 | loss of acetaldehyde |

* * *

Start: CC1C(O)=C1S.CN=C=C(O)O

| product | reaction energy (kcal/mol) | kind |
|---|---|---|
| C/N=C\C(=O)O.CC1C(O)=C1S | -41.5 |  |